Calculated barriers (gas phase, electronic energies; relative to separate molecules; closed-shell steps only)

reaction, barrier (kJ/mol)
C#N.ClCBr>>ClC/N=C\Br  238 ± 1
C#N.ClCBr>>Cl/C=N\CBr  271 ± 2
C#N.ClCBr>>N=CC(Cl)Br  378 ± 2
BrCc1cccs1.C#N>>BrC[C@]12C=C[C@H](C=N1)S2  169 ± 3
BrCc1cccs1.C#N>>BrC[C@]12C=C[C@H](N=C1)S2  179 ± 3
BrCc1cccs1.C#N>>N=CC1C=CS/C1=C\Br  180 ± 3
BrCc1cccs1.C#N>>N#CC1(CBr)C=CCS1  214 ± 3
BrCc1cccs1.C#N>>C=NC1C=CS/C1=C\Br  214 ± 3
BrCc1cccs1.C#N>>N#C[C@H]1C=C[C@H](CBr)S1  215 ± 3
BrCc1cccs1.C#N>>C=NC1C=CS/C1=C/Br  218 ± 3
C#N.OCCCBr>>N=COCCCBr  227 ± 2
C#N.OCCCBr>>O/C=N\CCCBr  324 ± 2
C#N.OCCCBr>>N=CC(Br)CCO  395 ± 2
C#N.FC(F)CBr>>FC(F)C/N=C\Br  305 ± 3
C#N.FC(F)CBr>>F.[C-]#[N+]C(F)CBr  306 ± 2
C#N.FC(F)CBr>>F/C=N\C(F)CBr  332 ± 2
C#N.FC(F)CBr>>N=CC(Br)C(F)F  381 ± 2
C#N.FC(F)CBr>>[CH]NC(F)(F)CBr  382 ± 2
C#N.FC(F)CBr>>N=CC(F)(F)CBr  403 ± 2
C#N.Cc1ccc(CBr)cc1>>CC1=C[C@H]2C=N[C@@H]1C=C2CBr  178 ± 3
C#N.Cc1ccc(CBr)cc1>>CC1=C[C@H]2N=C[C@@H]1C=C2CBr  182 ± 3
C#N.Cc1ccc(CBr)cc1>>C[C@@]12C=C[C@@](CBr)(C=C1)C=N2  183 ± 3
C#N.Cc1ccc(CBr)cc1>>C=NC1C=C(CBr)C=CC1=C  234 ± 3
C#N.CC(=O)OCBr>>C=C(OC=N)OCBr  209 ± 2
C#N.CC(=O)OCBr>>C[C@]1(O)N=C[C@H](Br)O1  279 ± 2
C#N.CC(=O)OCBr>>CC(=O)O/C=N\CBr  284 ± 2
C#N.CC(=O)OCBr>>CC(=O)OC(Br)C=N  389 ± 3
C#N.CS(=O)CBr>>C[S+]([CH-]Br)OC=N  202 ± 2
C#N.CS(=O)CBr>>[CH2-][S+](CBr)OC=N  219 ± 2
C#N.CS(=O)CBr>>C[S+](CBr)/N=C\[O-]  224 ± 2
C#N.CS(=O)CBr>>CS(=O)/N=C\CBr  269 ± 2
C#N.COCBr>>C[O+]1C=NC1.[Br-]  316 ± 2
C#N.COCBr>>N=CCOCBr  318 ± 2
C#N.COCBr>>C/N=C\OCBr  344 ± 2
C#N.COCBr>>CC#N.OCBr  353 ± 2
C#N.COCBr>>COC(Br)C=N  390 ± 2